Calculated reactions (electronic energies, gas phase; products apart; closed-shell steps only; ±0.6 kcal/mol)

reactant: C[C:2](C1=CNC1)([CH3:1])[OH:3]
product: C[C:2](C1=CNC1)=[CH2:1].[OH2:3]
bonds: broken C1–H4, C2–O3; formed O3–H4
reaction energy: +10.5 kcal/mol
barrier: 63.6 kcal/mol

reactant: C[C:1](C)([OH:2])[C:3]1=CNC1
product: C1=[CH:3]CN1.C[C:1](C)=[O:2]
bonds: broken C1–C3, O2–H4; formed C3–H4
reaction energy: +13.0 kcal/mol
barrier: 67.3 kcal/mol

reactant: C[C:2](C1=CNC1)([CH3:1])[OH:3]
product: C[C:2](C1=CNC1)=[O:3].[CH4:1]
bonds: broken C1–C2, O3–H4; formed C1–H4
reaction energy: +4.0 kcal/mol
barrier: 89.5 kcal/mol